Computed reactant, transition state and product (electronic energies, gas phase; machine-learned potential, ±2 kJ/mol)

C/N=C/COC(C)C → C=CNC.CC(C)=O (loss of acetone)

Start (Å)
C 0.606 0.701 -3.351
N -0.211 0.094 -2.316
C -0.607 0.848 -1.377
C -1.450 0.324 -0.253
O -0.812 0.541 0.991
C 0.238 -0.394 1.253
C -0.331 -1.668 1.853
C 1.204 0.289 2.195
H 1.546 0.157 -3.421
H 0.814 1.761 -3.170
H 0.097 0.594 -4.307
H -0.334 1.909 -1.323
H -1.661 -0.733 -0.430
H -2.393 0.869 -0.210
H 0.746 -0.628 0.312
H -1.077 -2.119 1.200
H 0.461 -2.398 2.015
H -0.802 -1.443 2.810
H 1.630 1.177 1.732
H 0.681 0.590 3.102
H 2.013 -0.387 2.468

Saddle point (Å), 215 kJ/mol above the start
C 1.141 0.338 -2.110
N -0.103 -0.077 -1.464
C -1.036 0.875 -1.320
C -2.055 0.545 -0.427
O -1.102 0.506 1.104
C -0.025 -0.239 1.059
C -0.201 -1.698 1.421
C 1.248 0.460 1.475
H 1.937 -0.346 -1.826
H 1.435 1.358 -1.845
H 1.010 0.280 -3.189
H -0.797 1.916 -1.529
H -2.399 -0.479 -0.410
H -2.783 1.291 -0.152
H 0.158 -0.383 -0.315
H -1.043 -2.120 0.870
H 0.692 -2.277 1.189
H -0.413 -1.801 2.488
H 1.344 1.403 0.935
H 1.227 0.692 2.542
H 2.125 -0.157 1.279

Product (Å), -4 kJ/mol from the start
C 0.496 1.113 -2.065
N -0.814 0.574 -1.766
C -1.913 1.292 -2.202
C -3.108 1.352 -1.602
O 0.038 -0.476 0.970
C 0.866 -0.999 1.685
C 0.736 -2.433 2.125
C 2.077 -0.250 2.172
H 1.254 0.392 -1.770
H 0.703 2.062 -1.559
H 0.586 1.273 -3.139
H -1.756 1.796 -3.150
H -3.289 0.864 -0.654
H -3.924 1.871 -2.077
H -0.891 0.240 -0.818
H -0.175 -2.866 1.728
H 1.599 -3.003 1.782
H 0.732 -2.488 3.215
H 2.055 0.772 1.807
H 2.104 -0.255 3.262
H 2.983 -0.749 1.827

Bond lengths, start to saddle to product (Å; atoms in order): C4–O5 1.42, 1.80, 4.46; C6–H15 1.10, 1.39, 3.30; N2–H15 2.89, 1.22, 1.01